Computed reactions, easiest found (gas phase, electronic energies; reactants and products apart)

product, reaction energy, barrier (kcal/mol)

**CN/C=C(\C)N.SSCBr**
CN[C@@H](SCBr)[C@@](C)(N)S	-19.9 ± 0.7	47.2 ± 2.1
C/C(N)=C\N(C)SCBr.S	8.2 ± 0.7	51.8 ± 2.1


**B1C=COC1.C1O[C@@H]2N[C@H]12**
B1CO[C@H](N2[C@@H]3CO[C@@H]32)C1	-4.5 ± 0.7	41.7 ± 0.7  (addition)
B1CO[C@@H](N2[C@@H]3CO[C@@H]32)C1	-4.3 ± 0.7	42.3 ± 0.7  (addition)